Calculated start, saddle point and product (gas phase, no zero-point energy; ±0.6 kcal/mol)

C/C=C1/[C@H]2[C@H](CC)[Si@@H]12 → C/C=C1\[SiH2]C1/C=C/C

Reactant (Å):
C -3.136 2.153 0.169
C -2.436 0.839 0.311
C -1.116 0.692 0.268
C -0.107 -0.296 0.456
C 0.902 -0.306 -0.561
C 2.212 -1.005 -0.301
C 2.099 -2.511 -0.524
Si 0.523 1.638 -0.103
H -3.568 2.472 1.118
H -2.437 2.920 -0.162
H -3.952 2.084 -0.550
H -3.054 -0.043 0.443
H 0.160 -0.613 1.459
H 0.540 -0.362 -1.583
H 2.982 -0.594 -0.953
H 2.525 -0.799 0.725
H 1.351 -2.942 0.141
H 1.796 -2.726 -1.550
H 3.048 -3.012 -0.341
H 1.121 1.748 1.272

Transition state (Å), 74.2 kcal/mol above it:
C -2.380 2.384 -0.444
C -2.103 1.104 0.276
C -0.901 0.588 0.553
C -0.430 -0.615 1.140
C -0.035 -1.656 0.285
C 1.370 -1.486 0.159
C 2.133 -2.084 -0.990
Si 0.828 1.495 0.062
H -2.746 3.141 0.251
H -1.488 2.770 -0.930
H -3.160 2.233 -1.190
H -2.974 0.562 0.636
H 0.078 -0.522 2.097
H -0.585 -1.754 -0.646
H 1.472 -0.054 -0.223
H 1.927 -1.375 1.085
H 2.268 -3.150 -0.792
H 1.583 -1.976 -1.922
H 3.111 -1.625 -1.100
H 1.483 1.357 1.423

Product (Å), at 3.6 kcal/mol:
C -2.761 2.127 -0.106
C -1.800 1.055 0.292
C -0.487 1.229 0.411
C 0.689 0.298 0.671
C 0.833 -0.901 -0.179
C 1.252 -2.095 0.247
C 1.404 -3.292 -0.637
Si 1.092 2.054 0.121
H -3.524 2.268 0.661
H -2.245 3.071 -0.262
H -3.283 1.858 -1.026
H -2.217 0.072 0.500
H 0.895 0.122 1.724
H 0.568 -0.782 -1.226
H 1.527 2.313 -1.260
H 1.505 -2.217 1.296
H 0.806 -4.132 -0.278
H 1.093 -3.065 -1.655
H 2.441 -3.631 -0.668
H 1.657 2.986 1.106

Changing bonds at start, saddle and product (Å; atoms numbered as listed): C5–Si8 2.03, 3.27, 2.98; C6–H15 1.09, 1.49, 4.67; Si8–H15 3.43, 1.70, 1.47


CN(N)C(C)(F)OCN → C=C(OCN)N(C)N.F (loss of hydrogen fluoride)

Reactant (Å):
C 2.614 0.401 -0.407
N 1.412 -0.417 -0.382
N 1.654 -1.548 0.455
C 0.215 0.279 -0.039
C -0.054 1.481 -0.915
F 0.310 0.780 1.296
O -0.787 -0.664 -0.043
C -2.098 -0.211 0.294
N -2.837 -1.352 0.739
H 2.839 0.847 0.569
H 3.434 -0.248 -0.693
H 2.519 1.190 -1.146
H 0.944 -2.229 0.225
H 1.498 -1.280 1.425
H -1.013 1.917 -0.652
H 0.707 2.241 -0.770
H -0.070 1.167 -1.956
H -2.579 0.196 -0.597
H -2.007 0.573 1.047
H -2.813 -1.469 1.739
H -3.792 -1.339 0.423

Transition state (Å), 29.9 kcal/mol above it:
C 2.689 0.504 -0.319
N 1.494 -0.308 -0.171
N 1.711 -1.500 0.558
C 0.264 0.102 -0.419
C -0.072 1.459 -0.815
F -0.601 1.497 1.696
O -0.648 -0.796 -0.185
C -2.058 -0.339 0.064
N -2.737 -1.425 0.630
H 2.924 0.992 0.626
H 3.500 -0.159 -0.599
H 2.546 1.252 -1.089
H 1.204 -2.239 0.088
H 1.252 -1.374 1.457
H -0.359 1.812 0.270
H 0.756 2.029 -1.213
H -0.930 1.491 -1.476
H -2.454 -0.061 -0.908
H -1.928 0.504 0.746
H -2.988 -1.306 1.595
H -3.470 -1.827 0.078

Product (Å), at 11.9 kcal/mol:
C 2.599 0.507 -0.497
N 1.480 -0.399 -0.356
N 1.696 -1.342 0.687
C 0.208 0.130 -0.460
C -0.070 1.431 -0.727
F 0.244 1.310 2.209
O -0.711 -0.826 -0.241
C -2.084 -0.410 -0.163
N -2.855 -1.534 0.229
H 2.638 1.251 0.307
H 3.503 -0.091 -0.466
H 2.537 1.018 -1.454
H 1.181 -2.177 0.444
H 1.289 -0.981 1.547
H 0.096 1.459 1.293
H 0.731 2.131 -0.890
H -1.071 1.754 -0.960
H -2.380 -0.043 -1.146
H -2.140 0.405 0.559
H -3.256 -1.461 1.147
H -3.541 -1.822 -0.446

Changing bonds at start, saddle and product (Å; atoms numbered as listed): C4–F6 1.43, 2.68, 2.92; C5–H15 1.09, 1.18, 2.03; F6–H15 2.61, 1.48, 0.94